Calculated reactions, lowest barriers found (gas phase, no zero-point energy; products apart; closed-shell steps only; ±0.03 eV)

FC(F)(F)CSSC[SiH3]

| product | reaction energy (eV) | barrier (eV) |
|---|---|---|
| FC(F)(F)C=S.[SiH3]CS | 1.53 | 2.91 |
| FC(F)(F)CS.[SiH3]C=S | 1.38 | 2.95 |
| C[SiH2]SSCC(F)(F)F | -1.10 | 3.10 |
| F[SiH2]CSSCC(F)F | -1.72 | 3.45 |
| FCC(F)(F)SSC[SiH3] | 0.71 | 3.98 |